Calculated relative energies of isomers, kcal/mol (gas phase, no zero-point energy; best shapes found; from a machine-learned potential, ±0.6 kcal/mol)

isomer,energy
C/C=C/C(=O)C(F)(F)F,0
C=C(C)C(=O)C(F)(F)F,1
FC(F)(F)C1=CCCO1,3
C=CCC(=O)C(F)(F)F,5
O=C(C1CC1)C(F)(F)F,7
C=C/C=C(\O)C(F)(F)F,7
OC(=C1CC1)C(F)(F)F,27
FC1(F)OC1(F)C1CC1,32

isomer,energy
C[SiH](Cl)C1CCC1,0
C=CC(C)(Cl)[SiH2]C,34
C[SiH2]C1(Cl)CCC1,37